Partners for CSC(=O)CC=O: lowest calculated barriers found (gas phase, no zero-point energy; reactants and products apart; closed-shell steps only; ±0.03 eV)

silane: CSC(=O)CCO[SiH3], barrier 1.47 eV, ΔE -1.87 eV
methylamine: CNC=O.CSC(C)=O, barrier 1.57 eV, ΔE -0.79 eV
hydrazine: CSC(O)(CC=O)NN, barrier 1.48 eV, ΔE -0.26 eV
dimethylborane: CSC(CC=O)OB(C)C, barrier 0.38 eV, ΔE -1.91 eV
formonitrile oxide: CSC(=O)CC1OC=NO1, barrier 0.62 eV, ΔE -1.59 eV
ethanol: CCOC(O)CC(=O)SC, barrier 1.41 eV, ΔE -0.75 eV
ammonia: CSC(=O)CC(N)O, barrier 1.15 eV, ΔE -0.63 eV
formic acid: CSC(O)(CC=O)OC=O, barrier 0.73 eV, ΔE 0.07 eV
1,3-butadiene: C=C=CCC(O)CC(=O)SC, barrier 1.77 eV, ΔE -0.16 eV
methanethiol: CSC(O)(CC=O)SC, barrier 1.72 eV, ΔE -0.13 eV
methyl vinyl ether: COC(C=O)CCC(=O)SC, barrier 2.96 eV, ΔE -0.97 eV
hydroxylamine: CSC(=O)CC(O)ON, barrier 1.42 eV, ΔE -0.74 eV
N,N-dimethylvinylamine: CSC(=O)/C=C/OCCN(C)C, barrier 1.98 eV, ΔE -0.33 eV
imidazole: CSC(=O)CC(O)n1ccnc1, barrier 1.67 eV, ΔE -0.67 eV